Calculated reaction path (electronic energies, gas phase; from a machine-learned potential, ±1.6 kJ/mol)

COCCBr → Br.C=COC (loss of hydrogen bromide)

Reactant (Å):
C -0.19 1.70 0.58
Br 0.51 2.72 -0.92
C 0.19 0.24 0.48
O -0.53 -0.33 -0.58
C -0.10 -1.65 -0.85
H -1.27 1.82 0.55
H 0.22 2.15 1.48
H 1.27 0.13 0.34
H -0.08 -0.25 1.43
H -0.73 -2.04 -1.64
H 0.95 -1.66 -1.18
H -0.19 -2.28 0.04

Transition state (Å), 250 kJ/mol above it:
C -0.45 1.56 0.62
Br 1.60 2.44 -0.84
C -0.19 0.19 0.62
O -0.88 -0.60 -0.26
C -0.11 -1.71 -0.72
H -1.07 2.00 -0.14
H -0.07 2.17 1.42
H 0.77 0.77 0.07
H 0.24 -0.29 1.49
H -0.77 -2.30 -1.35
H 0.75 -1.37 -1.30
H 0.23 -2.32 0.12

Product (Å), at 58 kJ/mol:
C -0.85 1.42 0.95
Br 2.11 1.75 -1.49
C -0.36 0.20 0.69
O -0.80 -0.54 -0.36
C 0.01 -1.66 -0.66
H -1.61 1.86 0.32
H -0.49 1.95 1.81
H 1.02 1.70 -0.58
H 0.40 -0.26 1.30
H -0.49 -2.20 -1.45
H 1.00 -1.34 -1.01
H 0.12 -2.31 0.21

Bond lengths, start to saddle to product (Å; atoms in order): C1-Br2 1.94, 2.66, 3.85; C3-H8 1.10, 1.25, 2.40; Br2-H8 2.97, 2.08, 1.43


C=CCCBr.[Cl-] → C=CCCCl.[Br-] (substitution at carbon)

Reactant (Å):
C -0.20 0.28 0.63
C -1.10 -0.91 0.37
Br -2.33 -0.57 -1.13
C 0.82 0.47 -0.44
C 0.92 1.55 -1.22
H 0.32 0.03 1.56
H -0.79 1.19 0.77
H -0.52 -1.79 0.12
H -1.75 -1.12 1.21
H 1.52 -0.36 -0.54
H 0.23 2.38 -1.12
H 1.69 1.63 -1.98
Cl 1.57 -2.47 1.55

Transition state (Å), 55 kJ/mol above it:
C -0.13 0.28 0.64
C -0.84 -1.04 0.43
Br -2.80 -0.26 -0.85
C 1.01 0.47 -0.31
C 1.08 1.44 -1.21
H 0.24 0.29 1.67
H -0.85 1.09 0.52
H -0.62 -1.65 -0.41
H -1.52 -1.40 1.17
H 1.80 -0.27 -0.23
H 0.28 2.16 -1.31
H 1.92 1.53 -1.88
Cl 0.82 -2.35 1.54

Product (Å), at -25 kJ/mol:
C -0.04 0.22 0.77
C -0.56 -1.20 0.66
Br -2.94 0.67 -1.32
C 1.13 0.49 -0.13
C 1.01 1.14 -1.28
H 0.21 0.43 1.81
H -0.88 0.85 0.47
H -0.78 -1.45 -0.37
H -1.45 -1.35 1.26
H 2.10 0.10 0.18
H 0.05 1.50 -1.62
H 1.87 1.30 -1.92
Cl 0.66 -2.40 1.25

Changing bonds at start, saddle and product (Å; atoms numbered as listed): C2-Br3 1.97, 2.47, 3.61; C2-Cl13 3.31, 2.38, 1.81


BOCN=O → B1OCNO1

Reactant (Å):
B -1.01 -0.07 0.92
O -0.26 0.84 0.23
C 0.93 0.41 -0.32
N 0.73 -0.64 -1.38
O -0.38 -1.10 -1.38
H -0.49 -1.07 1.31
H -2.12 0.23 1.17
H 1.59 -0.08 0.41
H 1.45 1.23 -0.80

Transition state (Å), 159 kJ/mol above it:
B -0.90 -0.19 0.46
O -0.17 1.03 0.47
C 0.95 0.50 -0.16
N 0.45 -0.81 -0.75
O -0.76 -0.61 -1.12
H -0.15 -1.09 0.97
H -2.03 -0.43 0.74
H 1.75 0.25 0.53
H 1.30 1.09 -1.01

Product (Å), at -244 kJ/mol:
B -1.26 0.11 0.22
O -0.22 0.81 0.76
C 0.92 0.40 -0.00
N 0.60 -0.89 -0.58
O -0.85 -0.85 -0.68
H 0.75 -1.60 0.12
H -2.39 0.29 0.47
H 1.80 0.33 0.63
H 1.08 1.13 -0.79

Changing bonds at start, saddle and product (Å; atoms numbered as listed): B1-H6 1.19, 1.29, 2.64; B1-O5 2.60, 1.64, 1.37; N4-H6 2.98, 1.84, 1.02